Computed reactant, transition state and product (gas phase, electronic energies; ±0.7 kcal/mol)

C=C=N[C@]1([C@H](C)N)C[C@@H]1C → C/C(N)=C1\CC1C.CC#N

24
reactant, positions in Å
C -1.166 -1.775 -2.724
C -0.822 -0.725 -2.013
N -0.507 0.301 -1.434
C -0.273 0.412 -0.017
C -0.352 -0.882 0.768
C -0.542 -0.698 2.262
N 0.888 -1.635 0.549
C -0.723 1.734 0.557
C 0.739 1.464 0.361
C 1.525 2.207 -0.682
H -0.412 -2.397 -3.179
H -2.210 -2.008 -2.867
H -1.228 -1.420 0.381
H -1.511 -0.258 2.488
H 0.244 -0.078 2.688
H -0.496 -1.671 2.753
H 1.054 -1.755 -0.443
H 0.789 -2.567 0.930
H -1.127 1.738 1.558
H -1.196 2.408 -0.140
H 1.293 1.208 1.256
H 0.908 2.427 -1.550
H 1.896 3.148 -0.276
H 2.380 1.620 -1.015

24
transition state, 48.0 kcal/mol above the reactant
C -1.326 -1.767 -1.596
C -1.055 -0.468 -2.063
N -0.580 0.547 -1.594
C -0.097 0.475 -0.029
C -0.179 -0.785 0.652
C -1.184 -0.958 1.758
N 1.064 -1.442 0.891
C -0.385 1.794 0.609
C 1.025 1.444 0.187
C 1.697 2.190 -0.935
H -0.748 -2.563 -2.059
H -2.379 -2.021 -1.510
H -0.866 -1.560 -0.429
H -2.143 -0.534 1.469
H -0.844 -0.455 2.669
H -1.332 -2.011 1.999
H 1.738 -1.263 0.161
H 0.966 -2.440 1.022
H -0.622 1.804 1.664
H -0.903 2.522 0.001
H 1.682 1.146 0.997
H 0.976 2.489 -1.690
H 2.190 3.082 -0.549
H 2.454 1.571 -1.419

24
product, -6.6 kcal/mol relative to the reactant
C -1.527 -0.929 -1.954
C -1.542 0.369 -2.618
N -1.541 1.406 -3.130
C 0.323 0.451 0.953
C 0.150 -0.785 1.403
C -1.186 -1.325 1.803
N 1.222 -1.668 1.612
C -0.251 1.774 0.690
C 1.252 1.497 0.518
C 1.838 1.483 -0.871
H -1.049 -1.666 -2.594
H -2.544 -1.249 -1.743
H -0.972 -0.845 -1.020
H -1.960 -0.578 1.652
H -1.177 -1.620 2.853
H -1.441 -2.213 1.216
H 2.075 -1.372 1.163
H 1.008 -2.626 1.384
H -0.559 2.389 1.525
H -0.814 1.931 -0.223
H 1.887 1.929 1.284
H 1.114 1.097 -1.588
H 2.117 2.489 -1.189
H 2.730 0.858 -0.917

Bond lengths, start to saddle to product (Å; atoms in order): N3–C4 1.44, 1.64, 4.59; C5–H13 1.10, 1.50, 2.67; C1–H13 3.13, 1.27, 1.09